Calculated reaction energies (gas phase, no zero-point energy; products apart; closed-shell steps only; ±0.3 kcal/mol)

O([CH2:1][NH2:3])[OH:2]>>[NH3:3].[O+](=[CH2:1])[O-:2]
broken C1–N3, O2–H4; formed N3–H4
reaction energy 49.0 kcal/mol

[CH2:1]([O:2][OH:3])[NH2:4]>>[CH2:1]=[NH:4].[O-:2][OH2+:3]
broken C1–O2, N4–H5; formed O3–H5
reaction energy 69.0 kcal/mol

N[CH2:1][O:2][OH:3]>>N[CH:1]([OH:2])[OH:3]
broken C1–H4, O2–O3; formed C1–O3, O2–H4
reaction energy -67.2 kcal/mol

C[S:4][CH2:1][O:2][OH:3]>>C[S:4][OH:3].[CH2:1]=[O:2]
broken C1–S4, O2–O3; formed O3–S4
reaction energy -28.8 kcal/mol

C[S:4][CH2:1][O:2][OH:3]>>C[S:4][O:2][CH2:1][OH:3]
broken C1–S4, O2–O3; formed C1–O3, O2–S4
reaction energy -45.6 kcal/mol

CSC[O:1][OH:2]>>CSC[OH+:1][O-:2]
broken O2–H3; formed O1–H3
reaction energy 43.4 kcal/mol

CS[CH2:1][O:2][OH:3]>>CS[CH:1]=[O:2].[OH2:3]
broken C1–H4, O2–O3; formed O3–H4
reaction energy -62.7 kcal/mol

O=[CH:4][CH2:1][O:2][OH:3]>>[CH2:1]=[O:2].[O+]#[C-:4].[OH2:3]
broken C1–C4, O2–O3, C4–H5; formed O3–H5
reaction energy -50.2 kcal/mol